Calculated start, saddle point and product (electronic energies, gas phase; ±2 kJ/mol)

C=S(=O)([O-])OCC.F → CCOS(C)(=O)([O-])F (addition)

Reactant (Å):
C 2.472 1.304 -0.395
C 1.077 1.273 0.190
O 0.481 0.040 -0.191
S -1.061 -0.165 0.378
C -1.534 -1.658 -0.193
O -0.912 -0.145 1.811
O -1.803 0.916 -0.218
H 3.062 0.472 -0.014
H 2.972 2.237 -0.129
H 2.430 1.228 -1.480
H 0.472 2.100 -0.189
H 1.106 1.340 1.280
H -0.878 -2.420 0.220
H -3.077 -2.075 0.269
H -1.537 -1.636 -1.280
F -3.978 -2.451 0.471

Transition state (Å), 60 kJ/mol above it:
C 2.297 1.157 -0.391
C 0.908 1.158 0.206
O 0.285 -0.060 -0.154
S -1.279 -0.215 0.448
C -1.412 -1.803 -0.324
O -1.057 -0.229 1.859
O -1.959 0.855 -0.209
H 2.874 0.316 -0.008
H 2.819 2.081 -0.140
H 2.244 1.071 -1.475
H 0.321 1.997 -0.175
H 0.952 1.241 1.295
H -0.604 -2.406 0.080
H -2.406 -2.153 -0.063
H -1.266 -1.636 -1.388
F -3.421 -1.013 0.964

Product (Å), at +47 kJ/mol:
C 2.252 1.090 -0.406
C 0.862 1.112 0.202
O 0.215 -0.081 -0.134
S -1.443 -0.207 0.524
C -1.396 -1.791 -0.325
O -1.046 -0.176 1.911
O -1.966 0.929 -0.196
H 2.819 0.242 -0.023
H 2.794 2.008 -0.168
H 2.189 0.995 -1.490
H 0.298 1.973 -0.178
H 0.930 1.216 1.291
H -0.549 -2.331 0.085
H -2.330 -2.311 -0.175
H -1.208 -1.569 -1.371
F -3.125 -0.739 0.979

Changing bonds at start, saddle and product (Å; atoms numbered as listed): H14-F16 1.00, 1.84, 2.11; S4-F16 3.71, 2.34, 1.82; C5-H14 1.66, 1.09, 1.08